Computed reactant, transition state and product (electronic energies, gas phase; ±0.7 kcal/mol)

N#Cc1ccc(CCCBr)cc1 → Br.C=CCc1ccc(C#N)cc1 (loss of hydrogen bromide)

22
reactant, positions in Å
C -0.323 1.224 -1.315
C -1.526 0.472 -1.891
C -2.709 0.319 -0.956
Br -2.479 -1.086 0.376
C 0.438 0.487 -0.246
C 1.124 -0.690 -0.552
C 1.805 -1.394 0.428
C 1.813 -0.917 1.741
C 2.510 -1.641 2.763
N 3.072 -2.224 3.592
C 1.148 0.267 2.058
C 0.469 0.957 1.064
H 0.357 1.448 -2.138
H -0.662 2.182 -0.918
H -1.224 -0.509 -2.262
H -1.887 1.036 -2.756
H -3.604 0.033 -1.498
H -2.905 1.229 -0.394
H 1.116 -1.067 -1.567
H 2.329 -2.308 0.188
H 1.159 0.633 3.074
H -0.055 1.870 1.315

22
transition state, 57.4 kcal/mol above the reactant
C -0.234 1.195 -1.554
C -1.646 0.678 -1.775
C -2.498 0.341 -0.726
Br -2.132 -2.329 -0.909
C 0.457 0.564 -0.375
C 1.139 -0.643 -0.529
C 1.752 -1.255 0.552
C 1.680 -0.660 1.813
C 2.317 -1.286 2.936
N 2.835 -1.786 3.843
C 0.997 0.544 1.983
C 0.394 1.150 0.889
H 0.343 1.009 -2.459
H -0.278 2.278 -1.424
H -1.640 -0.579 -1.735
H -2.111 0.904 -2.728
H -3.545 0.153 -0.902
H -2.141 0.260 0.290
H 1.181 -1.115 -1.501
H 2.278 -2.190 0.429
H 0.946 0.998 2.962
H -0.125 2.089 1.020

22
product, 15.4 kcal/mol relative to the reactant
C -0.208 0.997 -1.597
C -1.701 0.805 -1.640
C -2.445 0.245 -0.684
Br -1.257 -2.709 -2.922
C 0.435 0.531 -0.322
C 0.953 -0.761 -0.217
C 1.514 -1.208 0.970
C 1.563 -0.356 2.075
C 2.143 -0.810 3.305
N 2.612 -1.177 4.299
C 1.051 0.939 1.982
C 0.492 1.372 0.790
H 0.233 0.472 -2.448
H 0.006 2.057 -1.752
H -1.733 -1.601 -2.163
H -2.185 1.156 -2.544
H -3.514 0.149 -0.803
H -2.009 -0.118 0.238
H 0.914 -1.422 -1.072
H 1.914 -2.208 1.046
H 1.095 1.594 2.840
H 0.092 2.374 0.720

Changing bonds at start, saddle and product (Å; atoms numbered as listed): C2–H15 1.09, 1.26, 2.46; C3–Br4 1.95, 2.70, 3.89; Br4–H15 2.98, 2.00, 1.42


CC#C[C@H]1CC=C[C@@H]1CO → C/C=C1/OC[C@H]2C=CC[C@H]12

22
reactant, positions in Å
C -2.995 -1.827 -1.354
C -1.713 -1.327 -0.867
C -0.647 -0.915 -0.475
C 0.622 -0.390 0.021
C 1.784 -0.423 -0.992
C 2.657 0.702 -0.504
C 1.990 1.519 0.314
C 0.560 1.081 0.503
C 0.037 1.223 1.919
O -1.342 0.912 2.026
H -3.374 -2.615 -0.705
H -3.733 -1.027 -1.386
H -2.891 -2.233 -2.358
H 0.933 -0.986 0.885
H 1.422 -0.222 -2.003
H 2.282 -1.391 -1.011
H 3.679 0.843 -0.826
H 2.388 2.425 0.751
H -0.096 1.659 -0.158
H 0.141 2.254 2.254
H 0.631 0.592 2.590
H -1.517 0.128 1.497

22
transition state, 71.8 kcal/mol above the reactant
C -2.926 -1.357 -1.255
C -1.927 -0.862 -0.278
C -0.707 -0.835 0.043
C 0.698 -0.481 0.187
C 1.689 -0.580 -0.979
C 2.689 0.483 -0.565
C 2.148 1.363 0.285
C 0.702 1.025 0.522
C -0.045 1.141 1.853
O -1.060 0.178 1.790
H -3.462 -2.206 -0.834
H -3.660 -0.583 -1.465
H -2.462 -1.668 -2.189
H 1.122 -1.005 1.047
H 1.213 -0.314 -1.928
H 2.124 -1.572 -1.087
H 3.698 0.522 -0.949
H 2.648 2.233 0.687
H 0.095 1.534 -0.239
H -0.433 2.153 2.001
H 0.630 0.913 2.688
H -1.959 -0.103 0.785

22
product, -9.2 kcal/mol relative to the reactant
C -1.981 -1.852 -1.132
C -2.067 -0.947 0.056
C -1.033 -0.292 0.577
C 0.406 -0.182 0.201
C 1.134 -0.305 -1.132
C 2.339 0.579 -0.830
C 2.102 1.427 0.182
C 0.669 1.267 0.604
C 0.015 1.264 1.965
O -1.188 0.494 1.716
H -2.356 -2.848 -0.891
H -2.582 -1.477 -1.962
H -0.956 -1.961 -1.483
H 0.972 -0.790 0.919
H 0.547 0.114 -1.955
H 1.411 -1.324 -1.397
H 3.254 0.542 -1.404
H 2.785 2.186 0.535
H 0.050 1.912 -0.036
H -0.301 2.235 2.337
H 0.625 0.760 2.717
H -3.029 -0.821 0.536

Changing bonds at start, saddle and product (Å; atoms numbered as listed): O10–H22 0.96, 1.38, 2.55; C2–H22 2.78, 1.31, 1.08; C3–O10 3.17, 2.05, 1.39


C=CCCC(C=C)C(N)=O → NC(=O)C1CC=CCCC1

23
reactant, positions in Å
C 0.071 2.065 1.922
C 1.300 1.806 1.477
C 1.678 1.225 0.143
C 0.543 0.802 -0.788
C 0.104 -0.660 -0.627
C -0.370 -0.998 0.763
C -1.599 -1.389 1.095
C -0.969 -0.984 -1.654
N -0.882 -2.224 -2.212
O -1.840 -0.195 -1.968
H -0.814 1.840 1.345
H -0.076 2.509 2.896
H 2.140 2.054 2.118
H 2.290 1.973 -0.367
H 2.354 0.380 0.311
H -0.326 1.446 -0.678
H 0.877 0.921 -1.821
H 0.978 -1.287 -0.835
H 0.377 -0.893 1.541
H -2.389 -1.485 0.362
H -1.848 -1.605 2.124
H -1.651 -2.528 -2.780
H -0.282 -2.919 -1.810

23
transition state, 43.2 kcal/mol above the reactant
C -0.618 1.522 1.423
C 0.732 1.828 1.327
C 1.493 1.226 0.301
C 0.807 0.829 -1.008
C 0.351 -0.655 -0.875
C 0.408 -1.002 0.614
C -0.637 -0.581 1.451
C -1.040 -0.883 -1.432
N -1.261 -2.118 -1.962
O -1.914 -0.034 -1.394
H -1.204 1.483 0.515
H -1.167 1.822 2.305
H 1.263 2.188 2.201
H 2.543 1.491 0.244
H 1.412 0.036 0.816
H -0.057 1.460 -1.206
H 1.490 0.937 -1.848
H 1.054 -1.299 -1.406
H 1.049 -1.813 0.938
H -1.633 -0.473 1.050
H -0.597 -0.885 2.490
H -2.211 -2.367 -2.170
H -0.597 -2.855 -1.817

23
product, -20.0 kcal/mol relative to the reactant
C -0.597 1.289 1.462
C 0.820 1.760 1.293
C 1.466 1.565 0.139
C 0.781 0.903 -1.025
C 0.411 -0.581 -0.794
C 0.322 -0.993 0.688
C -0.714 -0.247 1.527
C -0.918 -0.905 -1.461
N -1.018 -2.167 -1.960
O -1.847 -0.120 -1.510
H -1.187 1.638 0.611
H -1.044 1.721 2.356
H 1.329 2.231 2.125
H 2.495 1.881 0.034
H 1.308 -0.842 1.126
H -0.146 1.436 -1.241
H 1.401 0.974 -1.919
H 1.181 -1.211 -1.246
H 0.115 -2.064 0.742
H -1.720 -0.530 1.217
H -0.594 -0.580 2.560
H -1.908 -2.477 -2.303
H -0.270 -2.826 -1.869

Changing bonds at start, saddle and product (Å; atoms numbered as listed): C3–H15 1.10, 1.30, 2.61; C1–C7 3.92, 2.10, 1.54; C6–H15 3.09, 1.46, 1.09